Computed reactions, easiest found (electronic energies, gas phase; reactants and products apart; closed-shell steps only; machine-learned potential)

From CC[C@@H]1C=C[C@H](CO)O[C@H]1N
  CC[C@@H](C=N)/C=C\[C@@H](O)CO   barrier 59.2 ± 0.8 kcal/mol; reaction energy 13.2 ± 0.8 kcal/mol
  CCC/C=C\C(CO)OC=N   barrier 100.4 ± 0.8 kcal/mol; reaction energy 9.8 ± 0.8 kcal/mol
From COC(O)N=N.CPC1(C)CC1
  C.COC(O)/N=N/PC1(C)CC1   barrier 73.0 ± 2.2 kcal/mol; reaction energy -4.8 ± 0.8 kcal/mol